Calculated reaction energies (gas phase, no zero-point energy; reactants and products apart; closed-shell steps only; machine-learned potential, ±0.7 kcal/mol)

**CC1O/C1=C/N.CO/C=C\OO**

| product | reaction energy (kcal/mol) | kind |
|---|---|---|
| CO[C@H](COO)[C@@H](N)C1=C(C)O1 | 8.6 | addition |


**NO[C@H]1ONC[C@H](O)S1**

| product | reaction energy (kcal/mol) | kind |
|---|---|---|
| NOC(S)ONCC=O | 10.0 |  |
| NOC(S)ON/C=C\O | 15.2 |  |
| NOC1ONC=CS1.O | 10.9 | loss of water |


**C=C(C)[C@](F)([C@@H](O)F)[Si@H](O)Br**

| product | reaction energy (kcal/mol) | kind |
|---|---|---|
| C=C(C)[C@](F)(C=O)[Si@H](O)Br.F | 12.2 | loss of hydrogen fluoride |